Calculated reactions, lowest barriers found (electronic energies, gas phase; products apart; ±2 kJ/mol)

# C=C(/N=N/S)SC1(C)CC1
→ C=C(NN=S)SC1(C)CC1: ΔE = -6 kJ/mol; activation energy 121 kJ/mol  ([1,3] hydrogen shift)
→ C[C@@]12C[C@@H]1C/C(=N\NS)S2: ΔE = -79 kJ/mol; activation energy 316 kJ/mol

# C=C=C(Br)N(C)CC
→ C=C.C=C/C(Br)=N\C: ΔE = 9 kJ/mol; activation energy 210 kJ/mol  (loss of ethylene)
→ C=C(C)/C(Br)=N/CC: ΔE = -146 kJ/mol; activation energy 298 kJ/mol  ([1,3] shift of a group)
→ C=C(CC)/C(Br)=N/C: ΔE = -136 kJ/mol; activation energy 300 kJ/mol  ([1,3] shift of a group)